Loss of nitrogen, calculated (gas phase, electronic energies; products apart; machine-learned potential)

reaction energy, barrier in kcal/mol
N=NC(=O)C(=S)OC1CC1=O | N#N.O=C=C(S)OC1CC1=O | -35.9 ± 0.8 | 14.4 ± 0.8
FC(=S)/N=N/[SiH]1NO1 | FC(=S)[SiH]1NO1.N#N | -50.5 ± 0.6 | 21.8 ± 0.6
N#CCC(=O)CC(=O)N=[N+]=[N-] | N#CCC(=O)CN=C=O.N#N | -52.8 ± 0.8 | 28.6 ± 0.8
CN(C)CC(=O)CC=[N+]=[N-] | C[N+]1(C)[CH-]CC(=O)C1.N#N | +7.6 ± 0.7 | 31.3 ± 0.7
COC(=O)CC(=O)CC=[N+]=[N-] | CO[C@@]12CC(=O)C[C@@H]1O2.N#N | -27.9 ± 0.8 | 33.2 ± 0.8
CCCC(=O)CN=[N+]=[N-] | CCCC(=O)C=N.N#N | -51.7 ± 0.6 | 40.5 ± 2.1
[N-]=[N+]=NCC(=O)CC1CC1 | N#N.N=CC(=O)CC1CC1 | -52.0 ± 0.7 | 42.3 ± 2.1
[N-]=[N+]=NCC(=O)CC1CC1 | C=NC(=O)CC1CC1.N#N | -52.2 ± 0.7 | 43.4 ± 2.1
[N-]=[N+]=NCC(=O)Cc1ccccc1 | C=NC(=O)Cc1ccccc1.N#N | -52.2 ± 0.9 | 43.4 ± 2.2
[N-]=[N+]=NCC(=O)CCc1ccccc1 | C=NC(=O)CCc1ccccc1.N#N | -52.1 ± 1.0 | 44.8 ± 2.2